Computed barriers and reaction energies (electronic energies, gas phase; reactants and products apart; closed-shell steps only)

C[C@H]([C@@](C)(F)[C:2](O)=[O:3])[NH2:1] → C[C@@H]1[C@@](C)(F)[C:2](O)([OH:3])[NH:1]1 (rearrangement): broken N1–H4; formed N1–C2, O3–H4; barrier 235 ± 3 kJ/mol, reaction energy 92 ± 3 kJ/mol

C[C@:3](F)(C(O)=[O:4])[C@H:2](N)[CH3:1] → C[C:3](F)=C(O)[OH:4].N[CH:2]=[CH2:1] (fragmentation): broken C1–H5, C2–C3; formed O4–H5; barrier 255 ± 3 kJ/mol, reaction energy 211 ± 3 kJ/mol

C[C@](F)(C(=O)O)[C@@H:2]([CH3:1])[NH2:3] → CC(F)(C(=O)O)[CH:2]=[CH2:1].[NH3:3] (loss of ammonia): broken C1–H4, C2–N3; formed N3–H4; barrier 313 ± 3 kJ/mol, reaction energy 80 ± 3 kJ/mol

C[C@@H:1]([NH2:2])[C@@:3](C)(F)C(=O)O → C[CH:1]=[NH:2].C[CH:3](F)C(=O)O (fragmentation): broken C1–C3, N2–H4; formed C3–H4; barrier 426 ± 3 kJ/mol, reaction energy 93 ± 3 kJ/mol

CO[CH:2](C)/C(C)=[N:1]/C → CO/[C:2](C)=C(\C)[NH:1]C ([1,3] hydrogen shift): broken C2–H3; formed N1–H3; barrier 278 ± 3 kJ/mol, reaction energy 30 ± 2 kJ/mol

CC(C)[CH:1]([NH2:2])[O:3]C=[C:4]=S → CC(C)[CH:1]=[NH:2].S=[CH:4]C=[O:3] (fragmentation): broken C1–O3, N2–H5; formed C4–H5; barrier 148 ± 3 kJ/mol, reaction energy 13 ± 3 kJ/mol

CC(C)[CH:1]([NH2:2])[O:3]C=C=S → CC(C)[CH:1]=[NH:2].S=C=C[OH:3] (fragmentation): broken C1–O3, N2–H4; formed O3–H4; barrier 164 ± 3 kJ/mol, reaction energy 79 ± 3 kJ/mol

CC(C(N)O[CH:2]=[C:3]=[S:4])[CH3:1] → C[C@H]1[C@H](N)O[C@@H:2]2[C@H:3]([CH2:1]1)[S:4]2 (rearrangement): broken C1–H5; formed C1–C3, C2–S4, C3–H5; barrier 226 ± 3 kJ/mol, reaction energy -117 ± 3 kJ/mol

C=C(Cl)[C:1](O)=[NH:2].CCC(O)N[PH2:3] → C=C(Cl)[C@:1](O)([NH2:2])[PH:3]N[C@H](O)CC (addition): broken P3–H4; formed C1–P3, N2–H4; barrier 165 ± 9 kJ/mol, reaction energy -50 ± 4 kJ/mol

CC[CH:3](O)NP.N=C(O)[C:2](Cl)=[CH2:1] → CC[C@@:3](O)(NP)[CH2:1][C@H:2](Cl)C(=N)O (addition): broken C3–H4; formed C1–C3, C2–H4; barrier 339 ± 4 kJ/mol, reaction energy -94 ± 4 kJ/mol

CO/C(C)=C(/ON)[CH:1]([NH2:2])[OH:3] → CO/C(C)=C(/ON)[CH:1]=[O:3].[NH3:2] (loss of ammonia): broken C1–N2, O3–H4; formed N2–H4; barrier 161 ± 3 kJ/mol, reaction energy 28 ± 3 kJ/mol

CO/C(C)=C(/ON)[CH:1]([NH2:2])[OH:3] → CO/C(C)=C(/ON)[CH:1]=[NH:2].[OH2:3] (loss of water): broken C1–O3, N2–H4; formed O3–H4; barrier 181 ± 3 kJ/mol, reaction energy 42 ± 3 kJ/mol

CO/C([CH3:1])=[C:2](/O[NH2:3])C(N)O → COC(=[CH2:1])[C@H:2](O[NH2:3])[C@@H](N)O (rearrangement): broken C1–H4, N3–H5; formed C2–H5, N3–H4; barrier 293 ± 9 kJ/mol, reaction energy -16 ± 3 kJ/mol

C[O:1]/[C:2](=C(/ON)C(N)O)[CH3:3] → C[OH:1].NOC(C(N)O)=[C:2]=[CH2:3] (loss of methanol): broken O1–C2, C3–H4; formed O1–H4; barrier 352 ± 3 kJ/mol, reaction energy 135 ± 3 kJ/mol

C([N+]#[C-:2])=[S:3].NC1CC1=[NH:1] → NC1C/C1=[N:1]/[C:2]/N=C\[SH:3] (addition): broken N1–H4; formed N1–C2, H4–S3; barrier 114 ± 3 kJ/mol, reaction energy -11 ± 3 kJ/mol

NC1[C:2](=[NH:1])[CH2:3]1.S=C[N+]#[C-:4] → NC([C:2]#[N:1])[CH2:3]/[CH:4]=N\C=S (two become one): broken N1–H5, C2–C3; formed C3–C4, H5–C4; barrier 138 ± 3 kJ/mol, reaction energy -294 ± 3 kJ/mol

C[N:4]1[C:2]([SiH3])(C#[CH:1])NN[CH2:3]1 → C/[N:4]=[CH:3]/NN[C:2]([SiH3])=C=[CH2:1] (rearrangement): broken C2–N4, C3–H5; formed C1–H5; barrier 201 ± 3 kJ/mol, reaction energy -35 ± 3 kJ/mol

CN1C[NH:4][NH:3][C:2]1([SiH3])C#[CH:1] → CN(C[N:4]=[NH:3])[C:2]([SiH3])=C=[CH2:1] (rearrangement): broken C2–N3, N4–H5; formed C1–H5; barrier 230 ± 3 kJ/mol, reaction energy 14 ± 3 kJ/mol

C#C[C:1]1([SiH3])[NH:2]NC[N:3]1C → C#C/[C:1]([SiH3])=[N:2]\NC[NH:3]C (rearrangement): broken C1–N3, N2–H4; formed N3–H4; barrier 255 ± 3 kJ/mol, reaction energy -20 ± 3 kJ/mol

C#CC1([SiH3])N[NH:1][CH2:2][N:3]1C → C#CC([SiH3])(N[N:1]=[CH2:2])[NH:3]C (rearrangement): broken N1–H4, C2–N3; formed N3–H4; barrier 263 ± 3 kJ/mol, reaction energy 29 ± 3 kJ/mol

C#C[C:1]1([SiH3])[NH:2]NC[N:3]1C → C#C/[C:1]([SiH3])=[N:2]/NC[NH:3]C (rearrangement): broken C1–N3, N2–H4; formed N3–H4; barrier 268 ± 3 kJ/mol, reaction energy 0 ± 3 kJ/mol

C[N:4]1[C:2]([SiH3])(C#[CH:1])NN[CH2:3]1 → C/[N:4]=[CH:3]\NN[C:2]([SiH3])=C=[CH2:1] (rearrangement): broken C2–N4, C3–H5; formed C1–H5; barrier 301 ± 3 kJ/mol, reaction energy -10 ± 3 kJ/mol

CCCN[SH:3].N#C[CH:1]=[O:2] → CCCN[S:3][CH:1](C#N)[OH:2] (addition): broken S3–H4; formed C1–S3, O2–H4; barrier 124 ± 3 kJ/mol, reaction energy -89 ± 3 kJ/mol